Isomers, calculated energies in kJ/mol (gas phase, no zero-point energy; best shapes found; from a machine-learned potential)

CCSC(Br)=C(C)C  0
CCS/C(C)=C(/C)Br  7 ± 2
C=C([SH+]CC)[C-](C)Br  302 ± 2

C/C(Br)=C\C1(Br)CC=NOC1  0
C/C(Br)=C\C(C)(Br)/C=C\N=O  105 ± 9
C/C(Br)=C\C1(Br)C[C]NOC1  140 ± 3

Cl/C=C1/N=C[C@@H]2S[C@@H](Br)[C@]12Cl  0
S=C(Br)C1(Cl)C=CN/C1=C/Cl  33 ± 3
S[C@@]1(Br)[C@H]2C=N/C(=C/Cl)[C@]21Cl  68 ± 3

CC(C)=NOCC(C)O  0
CC1CONC(C)(C)O1  2 ± 3
CC1C[NH+]([O-])C(C)(C)O1  61 ± 3
C=C(C)NOCC(C)O  64 ± 3
C=C(C)OC(C)CON  89 ± 3

C[C@@H]1OCN[C@H]1S  0
C=N[C@@H](S)[C@H](C)O  29 ± 2
C[C@@H]1OC[NH2+][C@H]1[S-]  81 ± 2

C/N=C1\C=NN=C(C)C1  0
C=C1C/C(=N/C)CN=N1  49 ± 3
C=C1C/C(=N/C)C=[NH+][N-]1  53 ± 3
C=N[C@@]12CN=N[C@]1(C)C2  57 ± 3
C=NC12CC(=C)NN1C2  105 ± 3